Computed reactant, transition state and product (electronic energies, gas phase; ±3 kJ/mol)

O=C1CNC(=S)/C(=C/O)C1 → O=C[C@@]12C[C@]1(O)CNC2=S

17
reactant, positions in Å
O -0.61 2.65 0.43
C -0.28 1.61 -0.07
C 1.09 1.45 -0.72
N 1.29 0.14 -1.30
C 0.88 -1.01 -0.71
S 1.62 -2.45 -1.05
C -0.29 -0.85 0.16
C -0.55 -1.77 1.10
O -1.58 -1.78 1.96
C -1.14 0.37 -0.09
H 1.17 2.21 -1.50
H 1.83 1.68 0.05
H 2.10 0.03 -1.90
H 0.11 -2.62 1.22
H -2.16 -1.03 1.79
H -1.94 0.51 0.62
H -1.59 0.30 -1.09

17
transition state, 92 kJ/mol above the reactant
O -0.60 1.45 1.28
C -0.41 0.99 0.10
C 0.88 1.26 -0.65
N 1.23 0.03 -1.36
C 0.80 -1.15 -0.86
S 1.50 -2.61 -1.17
C -0.38 -0.92 -0.01
C -0.43 -1.30 1.32
O -1.13 -0.67 2.18
C -1.37 0.11 -0.55
H 0.73 2.07 -1.36
H 1.64 1.55 0.07
H 2.05 0.01 -1.95
H 0.23 -2.11 1.67
H -1.04 0.53 1.85
H -2.33 0.07 -0.06
H -1.40 0.11 -1.63

17
product, 38 kJ/mol relative to the reactant
O -0.49 1.53 1.31
C -0.29 0.82 0.15
C 0.87 1.30 -0.69
N 1.35 0.08 -1.32
C 0.89 -1.07 -0.80
S 1.45 -2.58 -1.12
C -0.22 -0.72 0.11
C -0.52 -1.46 1.34
O -1.32 -1.05 2.16
C -1.36 0.09 -0.54
H 0.56 2.03 -1.44
H 1.62 1.75 -0.04
H 2.13 0.06 -1.97
H 0.04 -2.40 1.49
H -1.04 0.98 1.89
H -2.30 0.00 -0.01
H -1.40 0.06 -1.62

Bond lengths, start to saddle to product (Å; atoms in order): O9–H15 0.96, 1.24, 2.06; O1–H15 4.22, 1.17, 0.97; C2–C7 2.47, 1.91, 1.54